Calculated reaction energies (electronic energies, gas phase; products apart; from a machine-learned potential, ±0.6 kcal/mol)

C#CC(C)(C)[CH:1]([OH:2])[Cl:3] → C#CC(C)(C)[CH:1]=[O:2].[ClH:3] (loss of hydrogen chloride): broken C1–Cl3, O2–H4; formed Cl3–H4; energy change 12.1 kcal/mol

C[C:2](C)(C#[CH:1])[CH:3](Cl)[OH:4] → C[C:2](C)=C=[CH2:1].Cl[CH:3]=[O:4] (fragmentation): broken C2–C3, O4–H5; formed C1–H5; energy change 11.0 kcal/mol

CC(C)([C:2]#[CH:1])[CH:3](Cl)[OH:4] → CC1(C)/[C:2](=[CH:1]/[OH:4])[CH:3]1Cl (rearrangement): broken C3–O4; formed C1–O4, C2–C3; energy change 5.0 kcal/mol

C#C[C:1](C)(C)[CH:2](Cl)[OH:3] → C#C[CH:1](C)C.Cl[CH:2]=[O:3] (fragmentation): broken C1–C2, O3–H4; formed C1–H4; energy change 13.3 kcal/mol